Calculated reaction energies (gas phase, electronic energies; reactants and products apart; closed-shell steps only; machine-learned potential, ±0.8 kcal/mol)

reaction, reaction energy (kcal/mol)
C[SiH2]C#CF.O/C=C(/S)CO -> C[SiH2]/C=C(\F)C(O)C(=S)CO | -48
C[SiH2]C#CF.O/C=C(/S)CO -> C[SiH2]/C=C(\F)C(S)(C=O)CO | -52
C[SiH2]C#CF.O/C=C(/S)CO -> C[SiH2]/C=C(\F)O/C=C(/S)CO | -38
C/C(F)=C(C=O)\C=C(/C)F -> C=C(F)/C=C(/C=O)C(C)F | 5
C/C(F)=C(C=O)\C=C(/C)F -> C=C(F)/C(C=O)=C\C(C)F | 4
C/C(F)=C(C=O)\C=C(/C)F -> C=C(F)C(=C\O)/C=C(\C)F | 8
C/C(CF)=C(/CN)C1(C)CN1 -> C/N=C(C)/C(CN)=C(\C)CF | -8
C/C(CF)=C(/CN)C1(C)CN1 -> C[C@@H](CF)[C@]1([C@]2(C)CN2)CN1 | 9
C/C(CF)=C(/CN)C1(C)CN1 -> C.C/C(CF)=C(/CN)C1=CN1 | 57
OO/C=C/S[SiH3] -> OOC([SiH3])C=S | 16